Calculated reaction path (electronic energies, gas phase; from a machine-learned potential, ±0.7 kcal/mol)

Clc1ccc(C2=CC2)cc1 → ClC1=CCC(=C2C=C2)C=C1 ([1,5] hydrogen shift)

17
reactant, positions in Å
C -0.050 0.455 2.783
C -0.334 0.290 1.526
C -1.511 0.546 2.424
C 0.053 0.035 0.161
C 1.398 -0.147 -0.182
C 1.764 -0.404 -1.492
C 0.777 -0.478 -2.470
Cl 1.229 -0.806 -4.107
C -0.563 -0.295 -2.157
C -0.918 -0.039 -0.839
H 0.668 0.505 3.579
H -1.993 1.520 2.404
H -2.172 -0.276 2.680
H 2.155 -0.086 0.588
H 2.800 -0.545 -1.764
H -1.310 -0.357 -2.933
H -1.957 0.104 -0.574

17
transition state, 79.3 kcal/mol above the reactant
C -0.172 0.782 2.711
C -0.139 -0.215 1.795
C -1.353 0.624 2.003
C 0.189 -0.559 0.490
C 1.486 -0.709 -0.047
C 1.711 -0.472 -1.375
C 0.621 -0.097 -2.213
Cl 0.964 0.162 -3.894
C -0.658 0.006 -1.764
C -0.944 -0.191 -0.359
H 0.405 1.382 3.395
H -1.347 0.855 0.434
H -2.387 0.446 2.260
H 2.308 -0.960 0.610
H 2.701 -0.540 -1.800
H -1.460 0.205 -2.459
H -1.889 -0.695 -0.161

17
product, 37.7 kcal/mol relative to the reactant
C 0.084 0.523 3.026
C -0.302 0.286 1.662
C -1.193 0.666 2.724
C -0.038 -0.046 0.394
C 1.320 -0.336 -0.017
C 1.657 -0.449 -1.316
C 0.639 -0.225 -2.334
Cl 1.196 -0.157 -3.978
C -0.655 -0.050 -2.047
C -1.150 -0.164 -0.630
H 0.855 0.566 3.772
H -1.911 0.596 -0.446
H -2.186 0.904 3.056
H 2.077 -0.433 0.749
H 2.670 -0.653 -1.629
H -1.368 0.126 -2.839
H -1.658 -1.131 -0.522

Bond lengths, start to saddle to product (Å; atoms in order): C3–H12 1.09, 1.59, 3.25; C10–H12 3.76, 1.37, 1.09


C/C(=C/O)N(C)OC=N → C/N=C(\C)C=O.N=CO

19
reactant, positions in Å
C 1.211 0.041 -1.803
C 0.851 -0.444 -0.435
C 1.662 -1.196 0.321
O 1.382 -1.622 1.569
N -0.402 -0.088 0.166
C -1.558 -0.353 -0.685
O -0.361 1.358 0.331
C -0.902 1.759 1.517
N -1.454 1.083 2.425
H 1.127 1.126 -1.862
H 2.238 -0.232 -2.032
H 0.572 -0.387 -2.576
H 2.627 -1.528 -0.032
H 0.516 -1.253 1.790
H -1.574 -1.421 -0.891
H -2.461 -0.078 -0.147
H -1.516 0.204 -1.623
H -0.799 2.837 1.584
H -1.455 0.096 2.177

19
transition state, 18.3 kcal/mol above the reactant
C 1.003 -0.454 -2.077
C 0.797 -0.623 -0.600
C 1.871 -0.859 0.251
O 1.771 -0.627 1.523
N -0.359 -0.447 0.042
C -1.490 -0.009 -0.749
O -0.015 1.212 1.142
C -1.039 1.380 1.974
N -1.766 0.502 2.546
H 0.943 0.597 -2.362
H 1.988 -0.820 -2.360
H 0.256 -1.001 -2.648
H 2.851 -1.157 -0.100
H 0.968 -0.021 1.632
H -1.833 -0.871 -1.325
H -2.288 0.290 -0.076
H -1.247 0.802 -1.436
H -1.257 2.436 2.149
H -1.450 -0.428 2.270

19
product, -31.0 kcal/mol relative to the reactant
C 0.902 -0.841 -2.241
C 0.725 -0.688 -0.759
C 1.937 -0.861 0.115
O 1.989 -0.494 1.264
N -0.361 -0.427 -0.150
C -1.565 -0.235 -0.941
O 0.462 1.701 2.336
C -0.862 1.768 2.565
N -1.753 0.892 2.364
H 0.706 0.104 -2.746
H 1.914 -1.156 -2.488
H 0.203 -1.576 -2.640
H 2.808 -1.344 -0.358
H 0.701 0.837 1.960
H -1.878 -1.182 -1.385
H -2.357 0.129 -0.293
H -1.408 0.482 -1.750
H -1.125 2.735 2.980
H -1.334 0.055 1.960

Bond lengths, start to saddle to product (Å; atoms in order): O4–H14 0.97, 1.01, 1.98; N5–O7 1.46, 2.02, 3.37; O7–H14 3.12, 1.65, 0.97